Reactions found by calculation (gas phase, electronic energies; products apart; closed-shell steps only)

C#C[C:1]1(C(=O)F)CN[O:2]1 → C#C/[C:1](C[NH+]=[O:2])=C(/[O-])F (ring opening): broken C1–O2; activation energy 28 ± 2 kcal/mol   ΔE 6 ± 1 kcal/mol

C#C[C:1]1(C(=O)F)CN[O:2]1 → C#C/[C:1](C[NH+]=[O:2])=C(\[O-])F (ring opening): broken C1–O2; activation energy 33 ± 2 kcal/mol   ΔE 7 ± 2 kcal/mol

C#C[C:1]1(C(=O)F)[CH2:2][NH:3][O:4]1 → C#C[C:1](C(=O)F)=[O:4].[CH2:2]=[NH:3] (retro-[2+2] cycloaddition): broken C1–C2, N3–O4; activation energy 40 ± 2 kcal/mol   ΔE -27 ± 1 kcal/mol

C#C[C:1]1(C(F)=[O:2])O[NH:4][CH2:3]1 → C#C/[C:1](O[N:4]=[CH2:3])=C(\F)[OH:2] (rearrangement): broken C1–C3, N4–H5; formed O2–H5; activation energy 41 ± 2 kcal/mol   ΔE 4 ± 1 kcal/mol

O=C(F)[C:2]1(C#[CH:1])CN[O:3]1 → O=C(F)[C:2]1=C=[CH:1][O:3]NC1 ([1,3] shift of a group): broken C2–O3; formed C1–O3; activation energy 62 ± 1 kcal/mol   ΔE 0 ± 1 kcal/mol

CC(C)[CH:1](CN)C[NH2:2] → CC(C)[C-:1](CN)C[NH3+:2] ([1,3] hydrogen shift): broken C1–H3; formed N2–H3; activation energy 67 ± 1 kcal/mol   ΔE 61 ± 1 kcal/mol

CC(C)[CH:1](CN)[CH2:2][NH2:3] → CC(C)[C:1](CN)=[CH2:2].[NH3:3] (loss of ammonia): broken C1–H4, C2–N3; formed N3–H4; activation energy 74 ± 1 kcal/mol   ΔE 12 ± 1 kcal/mol

NCC(CN)[CH:2]([CH3:1])[CH3:3] → NCC(CN)[CH:2]=[CH2:1].[CH4:3] (loss of methane): broken C1–H4, C2–C3; formed C3–H4; activation energy 95 ± 2 kcal/mol   ΔE 21 ± 1 kcal/mol

CC(C)[CH:1](CN)[CH2:2][NH2:3] → CC(C)[CH2:1]CN.[CH2:2]=[NH:3] (fragmentation): broken C1–C2, N3–H4; formed C1–H4; activation energy 103 ± 1 kcal/mol   ΔE 21 ± 1 kcal/mol